Calculated reaction energies (gas phase, no zero-point energy; products apart; closed-shell steps only; machine-learned potential, ±0.6 kcal/mol)

reaction, reaction energy (kcal/mol)
C=C(SN)C(OC)OC>>COC(OC)=C(C)SN  -1.9
C=C(SN)C(OC)OC>>COC(OC)C(C)=S=N  14.4
C=C(SN)C(OC)OC>>C#CC(OC)OC.NS  42.6
CC1CCOC(=C=O)C1=O>>CC1CCOC2=C1OC2=O  13.2
CC1CCOC(=C=O)C1=O>>C=CC(C)C(=O)C(=O)C=O  5.4
CC1CCOC(=C=O)C1=O>>CC1=C(O)C(=C=O)OCC1  10.8
CC1CCOC(=C=O)C1=O>>CC1=C2OC(=O)C2OCC1  5.2
CC1CCOC(=C=O)C1=O>>C=COC(=C=O)/C(O)=C/C  30.7
CCC(C)(C)N(C)[SiH3]>>CNC(C)(C)CC[SiH3]  9.4
CCC(C)(C)N(C)[SiH3]>>CN1[SiH2]CCC1(C)C.[H][H]  8.6
CCC(C)(C)N(C)[SiH3]>>CC=C(C)C.CN[SiH3]  15.8
CCC(C)(C)N(C)[SiH3]>>C=C(C)CC.CN[SiH3]  16.8
CCC(C)(C)N(C)[SiH3]>>C=NC(C)(C)CC.[SiH4]  34.9
CCC(C)(C)N(C)[SiH3]>>CCC(C)CN(C)[SiH3]  0.9
CCC(C)(C)N(C)[SiH3]>>CN([SiH3])CC(C)(C)C  -0.4
C/C(Cl)=C(\F)C1=C(N)COC1>>CC(Cl)/C(F)=C1/COCC1=N  0.1
C/C(Cl)=C(\F)C1=C(N)COC1>>CC(Cl)=C=C1COCC1=N.F  26.4
C/C(Cl)=C(\F)C1=C(N)COC1>>C/C=C(\F)C1=C(N)COC1Cl  -8.7
C/C(Cl)=C(\F)C1=C(N)COC1>>C=C=C(F)C1=C(N)COC1.Cl  33.7
CC(C)CC(C)[SiH](C)C>>CCCC(C)C[SiH](C)C  -0.4
CC(C)CC(C)[SiH](C)C>>C=CCC(C)C.C[SiH2]C  29.6
CC(C)CC(C)[SiH](C)C>>C=[SiH]C.CCCC(C)C  50.2
CC(C)CC(C)[SiH](C)C>>C.C/[SiH]=C(\C)CC(C)C  49.2
CCC/C=C(\C#N)OC>>CC/C=C/C(=C=N)OC  29.0
CCC/C=C(\C#N)OC>>C=C.C=CC(C#N)OC  33.3
CCC/C=C(\C#N)OC>>CC[C@@H]1C[C@]1(C#N)OC  8.7
CCC/C=C(\C#N)OC>>C=O.CCCC=C=C=N  50.3
CCC/C=C(\C#N)OC>>CCCC#CC#N.CO  28.7
CCC/C=C(\C#N)OC>>CCC[C@@H]1N2[C][C@]12OC  76.9